Partners for O=Cc1ccccc1: lowest calculated barriers found (gas phase, no zero-point energy; relative to separate molecules)

phosphaethene: O=CC1=C[C@@H]2C=C[C@H]1CP2, barrier 17.1 ± 0.7 kcal/mol, ΔE -9.9 ± 0.7 kcal/mol
hydroxylamine: NOC(O)c1ccccc1, barrier 36.0 ± 0.7 kcal/mol, ΔE -10.7 ± 0.7 kcal/mol
dimethylamine: CN(C)C(O)c1ccccc1, barrier 23.4 ± 0.8 kcal/mol, ΔE -11.9 ± 0.8 kcal/mol
methanol: COC(O)c1ccccc1, barrier 33.2 ± 0.4 kcal/mol, ΔE -10.6 ± 0.4 kcal/mol
hydrogen cyanide: O=CC1=C[C@@H]2C=C[C@H]1C=N2, barrier 43.5 ± 0.7 kcal/mol, ΔE 21.5 ± 0.7 kcal/mol
pyrrole: O[C@@H](c1ccccc1)[C@@H]1C=CN=C1, barrier 39.4 ± 0.9 kcal/mol, ΔE 5.2 ± 0.9 kcal/mol
dimethylborane: CB(C)OCc1ccccc1, barrier 2.8 ± 0.8 kcal/mol, ΔE -51.6 ± 0.8 kcal/mol
hydrogen fluoride: OC(F)c1ccccc1, barrier 34.1 ± 0.6 kcal/mol, ΔE -6.1 ± 0.6 kcal/mol
ozone: O=CC1=CC=C[C@@H]2OOO[C@H]12, barrier 13.6 ± 0.5 kcal/mol, ΔE -21.9 ± 0.6 kcal/mol
1,3-butadiene: O=CC1=C[C@@H]2CC=CC[C@@H]2C=C1, barrier 36.1 ± 0.5 kcal/mol, ΔE -9.5 ± 0.6 kcal/mol
ethanol: CCOC(O)c1ccccc1, barrier 34.5 ± 0.5 kcal/mol, ΔE -10.6 ± 0.4 kcal/mol